Lowest calculated barriers found (gas phase, no zero-point energy; reactants and products apart)

{"reactant": "CC1=C(CO)N1.O=C=CC(O)F", "reactions_kj_mol": [{"product": "C[C@@]1(C(=O)C[C@H](O)F)N=C1CO", "reaction_energy": -273, "barrier": 57, "error": 4, "type": "addition"}]}


{"reactant": "F[B-](F)(F)[O+]1CC1CCl", "reactions_kj_mol": [{"product": "FB(F)OCC(F)CCl", "reaction_energy": -46, "barrier": 142, "error": 3}, {"product": "FCC(CCl)OB(F)F", "reaction_energy": -41, "barrier": 163, "error": 3}, {"product": "C/C(CCl)=[O+]/[B-](F)(F)F", "reaction_energy": -106, "barrier": 220, "error": 3}, {"product": "C=COCCl.FB(F)F", "reaction_energy": 32, "barrier": 333, "error": 3}]}


{"reactant": "C#CC(CC)CN1CC1=O", "reactions_kj_mol": [{"product": "C#CC(/C=N/C(=C)O)CC", "reaction_energy": -63, "barrier": 212, "error": 3}, {"product": "C#CC(CC)CNC=C=O", "reaction_energy": -18, "barrier": 243, "error": 3}, {"product": "C#CC(=C)CC.OC1=NC1", "reaction_energy": 111, "barrier": 246, "error": 3}, {"product": "C#CC(CC)C/N=C/C=O", "reaction_energy": -69, "barrier": 264, "error": 3}, {"product": "C=C1[C@@H](CC)CN2C(=O)[C@@H]12", "reaction_energy": -129, "barrier": 333, "error": 9}, {"product": "C#C[C@@H]1CN2C[C@]2(O)[C@@H]1C", "reaction_energy": -52, "barrier": 340, "error": 3}]}